Computed reactant, transition state and product (electronic energies, gas phase; ±2 kJ/mol)

CN1COC12CN2 → C=[N+](C)C1([O-])CN1 (ring opening)

Reactant (Å):
C -1.55 -0.50 -0.69
N -0.24 0.10 -0.86
C -0.15 1.55 -0.65
O 0.90 1.38 0.32
C 0.68 -0.01 0.25
C 1.68 -1.01 0.59
N 0.43 -0.81 1.41
H -1.44 -1.57 -0.61
H -2.06 -0.14 0.21
H -2.16 -0.27 -1.57
H 0.20 2.12 -1.51
H -1.04 2.00 -0.21
H 1.72 -1.95 0.06
H 2.61 -0.65 0.99
H 0.64 -0.28 2.25

Transition state (Å), 148 kJ/mol above it:
C -1.64 -0.47 -0.43
N -0.36 0.19 -0.64
C -0.26 1.46 -1.01
O 0.89 1.44 0.68
C 0.68 0.14 0.38
C 1.69 -0.93 0.47
N 0.49 -0.91 1.36
H -1.48 -1.54 -0.45
H -2.05 -0.20 0.54
H -2.32 -0.18 -1.23
H 0.67 1.85 -1.37
H -1.18 2.00 -1.27
H 1.71 -1.76 -0.22
H 2.64 -0.65 0.90
H 0.73 -0.51 2.26

Product (Å), at 29 kJ/mol:
C -1.27 -0.67 -0.73
N -0.37 0.45 -0.51
C -0.48 1.57 -1.11
O 1.41 1.48 0.65
C 0.80 0.38 0.55
C 1.31 -1.00 0.73
N 0.26 -0.45 1.65
H -0.75 -1.45 -1.27
H -1.58 -1.04 0.24
H -2.13 -0.34 -1.31
H 0.26 2.31 -0.82
H -1.26 1.72 -1.83
H 0.99 -1.86 0.15
H 2.33 -1.04 1.09
H 0.70 -0.10 2.49

Bond lengths, start to saddle to product (Å; atoms in order): C3–O4 1.44, 2.05, 2.58